Calculated reaction energies (gas phase, electronic energies; relative to the pair in contact; products in contact; ±0.04 eV)

From C=[N+]([O-])[O-].CSC(=O)CC(C)(C)C

| product | reaction energy (eV) |
|---|---|
| CSC([O-])(C[N+](=O)[O-])CC(C)(C)C | -0.18 |
| C=[N+]([O-])OC.CC(C)(C)CC(=O)[S-] | 0.30 |
| CC(C)(C)CC[N+](=O)[O-].C[S-].[C-]#[O+] | 0.04 |

From F.[C-]#Cc1ccc(C(F)(F)F)cc1

| product | reaction energy (eV) |
|---|---|
| F/C=[C-]\c1ccc(C(F)(F)F)cc1 | 0.47 |